Loss of ethylene: 6 computed examples (gas phase, electronic energies; products apart; closed-shell steps only; from a machine-learned potential, ±2 kJ/mol)

(barrier, reaction energy; kJ/mol)
C=C(OCO)C(=O)OCC>>C=C.C=C(OCO)C(=O)O  223  +72
C=CC1OCC=C1SCC>>C=C.C=CC1OCCC1=S  199  +98
C#CC(F)(CC)NC>>C=C.C=C=C(F)NC  261  +133
CCCC#CCC#COC>>C=C.C=C=CCC#COC  252  +115
CCP(C)C=N>>C/P=C/N.C=C  210  +119
C/C=C(\SN)N(O)CC>>C=C.CC/C(=N/O)SN  212  +35